Computed reactions, easiest found (electronic energies, gas phase; reactants and products apart; closed-shell steps only; machine-learned potential)

Reactant: N=C1SCCC1N
Product: N#CC(N)CCS
Barrier: 70 ± 1 kcal/mol
Reaction energy: +9 ± 1 kcal/mol

Reactant: N=C1SCCC1N
Product: C=CC(N)C(=N)S
Barrier: 78 ± 2 kcal/mol
Reaction energy: +23 ± 1 kcal/mol

Reactant: N=C1SCCC1N
Product: NC1=C(N)SCC1
Barrier: 79 ± 1 kcal/mol
Reaction energy: +5 ± 1 kcal/mol

Reactant: N=C1SCCC1N
Product: N=C=C(N)CCS
Barrier: 80 ± 1 kcal/mol
Reaction energy: +35 ± 1 kcal/mol

Reactant: N=C1SCCC1N
Product: C=CC(N)C(N)=S
Barrier: 84 ± 1 kcal/mol
Reaction energy: +10 ± 1 kcal/mol

Reactant: N=C1SCCC1N
Product: N=CC(N)CC=S
Barrier: 86 ± 1 kcal/mol
Reaction energy: +27 ± 1 kcal/mol

Reactant: N=C1SCCC1N
Product: CCSC(=N)C=N
Barrier: 111 ± 1 kcal/mol
Reaction energy: +17 ± 1 kcal/mol

Reactant: C1=CCC=C1.CC(=O)O
Product: CC(=O)OC1C=CCC1
Barrier: 33 ± 1 kcal/mol
Reaction energy: -12 ± 1 kcal/mol

Reactant: C1=CCC=C1.CC(=O)O
Product: CC(=O)OC1CC=CC1
Barrier: 37 ± 1 kcal/mol
Reaction energy: -12 ± 1 kcal/mol

Reactant: C1=CCC=C1.CC(=O)O
Product: CC(O)(O)C1C=CC=C1
Barrier: 38 ± 1 kcal/mol
Reaction energy: +1 ± 1 kcal/mol

Reactant: C1=CCC=C1.CC(=O)O
Product: C=C(O)OC1CC=CC1
Barrier: 50 ± 1 kcal/mol
Reaction energy: +14 ± 1 kcal/mol

Reactant: C1=CCC=C1.CC(=O)O
Product: O=C(O)CC1C=CCC1
Barrier: 53 ± 1 kcal/mol
Reaction energy: -18 ± 1 kcal/mol

Reactant: C1=CCC=C1.CC(=O)O
Product: CC(=O)[C@@H]1C=C[C@H](O)C1
Barrier: 57 ± 1 kcal/mol
Reaction energy: -3 ± 1 kcal/mol

Reactant: COc1ccc(CC(=O)O)cc1.Cl
Product: COc1ccc(CC(O)(O)Cl)cc1
Barrier: 24 ± 1 kcal/mol
Reaction energy: +3 ± 1 kcal/mol

Reactant: COc1ccc(CC(=O)O)cc1.Cl
Product: COc1ccc(CC(=O)Cl)cc1.O
Barrier: 29 ± 1 kcal/mol
Reaction energy: +8 ± 1 kcal/mol

Reactant: COc1ccc(CC(=O)O)cc1.Cl
Product: COC1=CC=C(CC(=O)O)C(Cl)C1
Barrier: 41 ± 1 kcal/mol
Reaction energy: +9 ± 1 kcal/mol

Reactant: COc1ccc(CC(=O)O)cc1.Cl
Product: COC1=C[C@@H](Cl)[C@H](CC(=O)O)C=C1
Barrier: 42 ± 1 kcal/mol
Reaction energy: +13 ± 1 kcal/mol

Reactant: COc1ccc(CC(=O)O)cc1.Cl
Product: COc1ccc(C)cc1.O=C(O)Cl
Barrier: 70 ± 1 kcal/mol
Reaction energy: +8 ± 1 kcal/mol

Reactant: Br.O=C(O)Cc1ccccc1
Product: OC(O)(Br)Cc1ccccc1
Barrier: 22 ± 1 kcal/mol
Reaction energy: +2 ± 1 kcal/mol

Reactant: Br.O=C(O)Cc1ccccc1
Product: O=C(O)CC1(Br)C=CCC=C1
Barrier: 36 ± 1 kcal/mol
Reaction energy: +14 ± 1 kcal/mol

Reactant: Br.O=C(O)Cc1ccccc1
Product: O=C(O)CC1=CC(Br)C=CC1
Barrier: 37 ± 1 kcal/mol
Reaction energy: +12 ± 1 kcal/mol

Reactant: Br.O=C(O)Cc1ccccc1
Product: O=C(O)C[C@H]1C=C[C@H](Br)C=C1
Barrier: 39 ± 1 kcal/mol
Reaction energy: +13 ± 1 kcal/mol

Reactant: Br.O=C(O)Cc1ccccc1
Product: O=C(O)CC1(Br)C=CC=CC1
Barrier: 40 ± 1 kcal/mol
Reaction energy: +13 ± 1 kcal/mol

Reactant: Br.O=C(O)Cc1ccccc1
Product: O=C(O)CC1=CC=CCC1Br
Barrier: 41 ± 1 kcal/mol
Reaction energy: +10 ± 1 kcal/mol

Reactant: Br.O=C(O)Cc1ccccc1
Product: O=C(O)CC1=CC=CC(Br)C1
Barrier: 41 ± 1 kcal/mol
Reaction energy: +10 ± 1 kcal/mol

Reactant: Br.O=C(O)Cc1ccccc1
Product: O=C(O)CC1=CC(Br)CC=C1
Barrier: 42 ± 1 kcal/mol
Reaction energy: +12 ± 1 kcal/mol

Reactant: Br.O=C(O)Cc1ccccc1
Product: O=C(O)C[C@@H]1C=CC=C[C@H]1Br
Barrier: 42 ± 1 kcal/mol
Reaction energy: +13 ± 1 kcal/mol

Reactant: Br.O=C(O)Cc1ccccc1
Product: O=C(O)CC1=CCC(Br)C=C1
Barrier: 43 ± 1 kcal/mol
Reaction energy: +12 ± 1 kcal/mol

Reactant: Br.O=C(O)Cc1ccccc1
Product: BrCc1ccccc1.O[C]O
Barrier: 83 ± 1 kcal/mol
Reaction energy: +51 ± 1 kcal/mol

Reactant: N=C(NOP(O)F)C(F)F
Product: N/C(=[NH+]\OP([O-])F)C(F)F
Barrier: 5 ± 1 kcal/mol
Reaction energy: +4 ± 1 kcal/mol

Reactant: N=C(NOP(O)F)C(F)F
Product: OP1(F)=[NH+][C-](C(F)F)NO1
Barrier: 30 ± 1 kcal/mol
Reaction energy: +12 ± 1 kcal/mol

Reactant: N=C(NOP(O)F)C(F)F
Product: F.[O-]P1NC(C(F)F)=[NH+]O1
Barrier: 49 ± 1 kcal/mol
Reaction energy: +29 ± 1 kcal/mol

Reactant: N=C(NOP(O)F)C(F)F
Product: N/C(=N/OP(O)F)C(F)F
Barrier: 49 ± 1 kcal/mol
Reaction energy: -6 ± 1 kcal/mol

Reactant: C[C@@]1(F)C(=O)C#[PH]C[C@@H]1F
Product: C[C@@]1(F)C(=C=O)PC[C@@H]1F
Barrier: 8 ± 1 kcal/mol
Reaction energy: -58 ± 1 kcal/mol

Reactant: C[C@@]1(F)C(=O)C#[PH]C[C@@H]1F
Product: C[C@@]1(F)C(=O)C=PC[C@@H]1F
Barrier: 17 ± 1 kcal/mol
Reaction energy: -62 ± 1 kcal/mol